Isomers by computed energy, kJ/mol (electronic energies, gas phase; best shapes found)

CC1(C)C[C@@]2(F)[NH+]=CC[C@@H]12 < CC(C)(C)C1(F)C=CC=[NH+]1 < CC(C)(C)C1C=C[NH+]=C1F < CC(C)CC1C=C[NH+]=C1F
0, 1 ± 3, 8 ± 3, 19 ± 3

CC1=NN[C@@H](C)[C@@H]1C < C=C1NN[C@@H](C)[C@@H]1C < CC1=[NH+][N-][C@@H](C)[C@@H]1C < CC1=C(C)C(C)[NH2+][N-]1
0, 57 ± 2, 109 ± 2, 166 ± 2

C/C(S)=C(\C=N)CS < C/C(S)=C1\CNSC1 < C/C(S)=C(/C=S)CN < C=C(CNS)C(C)=S < C=C(S)C(=C)CNS
0, 7 ± 2, 15 ± 2, 73 ± 2, 86 ± 2

COC(=O)/N=C/C(C)=O < COC(=O)/N=C(\C)C=O < COC(=O)N1[C@@H]2O[C@@]21C
0, 3 ± 3, 273 ± 3

NC1OC=NC1=O < N/C=N\C(=O)C=O < Nc1ocnc1O < N=C/C(O)=N\C=O < Nc1oc[nH+]c1[O-]
0, 18 ± 2, 24 ± 2, 50 ± 2, 96 ± 2

[C-]#[N+]C=C=C=C=CF < FC1=C=C=C=CN=C1 < FC#CC1=CN=C=C1 < FC#CC1=C=CN=C1
0, 66 ± 9, 145 ± 9, 155 ± 9

C/C=C(/C=O)C(F)NC < C/C=C(\C=O)C(F)NC < C=C/C(=C\O)C(F)NC
0, 14 ± 3, 41 ± 3

C=C(C#N)C(=C)C(=C)CO < C=C(C#N)C(=C)C1COC1 < N#CC1=C(C2COC2)CC1
0, 45 ± 3, 67 ± 3

CCN1C=CCN(S)C1C < C=CN(S)CC/C=N/CC < CC[NH+]1C=[C-]CN(S)C1C
0, 58 ± 3, 286 ± 3

CC1=CC(C)(C)OC=C1 < CC(C)=C/C(C)=C\C=O < CC1=C[C@@]2(C)C[C@@H](C1)O2 < C=C(C)/C=C(/C)CC=O < CC1=CC(C)(C)[OH+][C-]=C1
0, 24 ± 2, 46 ± 2, 50 ± 2, 308 ± 2